Ring closure (ring of 4), calculated (gas phase, no zero-point energy; closed-shell steps only; machine-learned potential, ±0.6 kcal/mol)

barrier, reaction energy in kcal/mol
CC(=O)C(=C=S)SN | CC(=O)C1=C([S-])[NH2+]S1 | 19.0 | 15.9
CO/C=C(\C)N=C=C(F)CBr | COC1C(C)=N/C1=C(/F)CBr | 27.1 | -7.8
C=N/C(CCN)=C(\C)N | CC1(N)CN=C1CCN | 32.5 | 4.8
C=C(C)C(CC)=C(C=O)C=O | CCC1=C(C)CC1(C=O)C=O | 34.0 | 5.9
C/C(OCN)=C(/C)C(=N)O | CC1=C(O)NC1(C)OCN | 41.5 | 21.1
C=NC1=C[C@@H](C)[C@@H](O)[C@@H]1Br | C[C@H]1[C@@H](O)[C@H](Br)C2=NC[C@@H]21 | 44.3 | 17.9
C=C/C(N)=C(/C(C)=O)C(N)=O | CC(=O)C1(C(N)=O)CC=C1N | 45.7 | 12.4
CS/C=C\C(C)=N\S | CSC1C=C(C)N1S | 46.9 | 18.9
C[C@@H]1N[C@H]1C#CC(F)=S | CC1C2[C-]=C(C(F)=S)[NH+]12 | 60.6 | 56.0
CP(CO)/C(C=O)=C/O | CP(CO)C1=COC1O | 61.1 | 32.0
N/C=C1/CBNC=C1Br | N[C@@H]1C2=C(Br)[C@H]1NBC2 | 73.9 | 52.8